Calculated relative energies of isomers, kcal/mol (electronic energies, gas phase; best shapes found; ±0.6 kcal/mol)

CC(C)C(=N)CC#N  0.0
CC(C)=CC(N)C#N  9.2
CC(C)[C@@H]1N[C@@H]1C#N  18.5
CC(C)=CNC=C=N  39.5